Easiest reactions found, calculated (gas phase, electronic energies; products apart; closed-shell steps only; machine-learned potential)

Start: C=NC(CC)CC
1. C=C.CC/C=N/C; Ea = 57 ± 1 kcal/mol, reaction energy 25 ± 1 kcal/mol
2. C/C=C\CC.C=N; Ea = 69 ± 1 kcal/mol, reaction energy 23 ± 1 kcal/mol
3. [CH]NC(CC)CC; Ea = 85 ± 1 kcal/mol, reaction energy 37 ± 1 kcal/mol
4. CCC1CCCN1; Ea = 95 ± 1 kcal/mol, reaction energy -10 ± 1 kcal/mol

Start: C=C(C)C(N)(Cl)CO
1. C=C(C)C(=N)CO.Cl; Ea = 25 ± 1 kcal/mol, reaction energy 14 ± 1 kcal/mol
2. C=O.CC(C)=C(N)Cl; Ea = 49 ± 1 kcal/mol, reaction energy 22 ± 1 kcal/mol
3. C=C(C)[C@@H](N)[C@@H](O)Cl; Ea = 50 ± 1 kcal/mol, reaction energy 3 ± 1 kcal/mol
4. CC1(C)OCC1(N)Cl; Ea = 69 ± 1 kcal/mol, reaction energy 6 ± 1 kcal/mol
5. CC1(C)NC1(Cl)CO; Ea = 79 ± 1 kcal/mol, reaction energy 14 ± 1 kcal/mol
6. C=C(C)C([NH3+])(Cl)[CH-]O; Ea = 79 ± 1 kcal/mol, reaction energy 77 ± 1 kcal/mol

Start: C/C(CO)=C(Cl)\C=C/N
1. CC(CO)/C(Cl)=C\C=N; Ea = 32 ± 1 kcal/mol, reaction energy 2 ± 1 kcal/mol
2. C=C(CO)/C(Cl)=C\CN; Ea = 48 ± 1 kcal/mol, reaction energy 11 ± 1 kcal/mol

Start: CC(=O)CC(C)(F)CCl
1. CC(=O)/C=C(\C)CCl.F; Ea = 60 ± 1 kcal/mol, reaction energy 16 ± 1 kcal/mol
2. CC(=O)C/C(C)=C\Cl.F; Ea = 61 ± 1 kcal/mol, reaction energy 16 ± 1 kcal/mol
3. CC(=O)C/C(C)=C/Cl.F; Ea = 62 ± 1 kcal/mol, reaction energy 17 ± 1 kcal/mol
4. C=C(CCl)CC(C)=O.F; Ea = 62 ± 1 kcal/mol, reaction energy 17 ± 1 kcal/mol
5. C=C(C)O.C=C(F)CCl; Ea = 67 ± 1 kcal/mol, reaction energy 40 ± 1 kcal/mol
6. C=C(O)CC(C)(F)CCl; Ea = 70 ± 1 kcal/mol, reaction energy 11 ± 1 kcal/mol
7. C/C(F)=C/Cl.C=C(C)O; Ea = 70 ± 1 kcal/mol, reaction energy 39 ± 1 kcal/mol
8. C/C(O)=C/C(C)(F)CCl; Ea = 70 ± 1 kcal/mol, reaction energy 14 ± 1 kcal/mol
9. CC(=O)CCC(C)(F)Cl; Ea = 78 ± 1 kcal/mol, reaction energy -2 ± 1 kcal/mol
10. C.CC(=O)/C=C(\F)CCl; Ea = 108 ± 1 kcal/mol, reaction energy 26 ± 1 kcal/mol

Start: C=C(N)CCBCC
1. CCBCCC(C)=N; Ea = 63 ± 1 kcal/mol, reaction energy -4 ± 1 kcal/mol
2. C=C([NH3+])[CH-]CBCC; Ea = 77 ± 1 kcal/mol, reaction energy 62 ± 1 kcal/mol

Start: [SiH3]/C(Cl)=C1\NO1
1. O=C1NC1([SiH3])Cl; Ea = 12 ± 2 kcal/mol, reaction energy -42 ± 1 kcal/mol
2. NC(=O)C(=[SiH2])Cl; Ea = 19 ± 1 kcal/mol, reaction energy -56 ± 1 kcal/mol
3. [SiH3][C@@]1(Cl)[C@@H]2ON21; Ea = 71 ± 1 kcal/mol, reaction energy 17 ± 1 kcal/mol